Computed barriers for different R in [R]c1cccc([N+]#N)c1 (loss of nitrogen) (gas phase, no zero-point energy; products in contact; closed-shell steps only; lowest routes found; ±0.7 kcal/mol)

R = bromo: N#[N+]c1cccc(Br)c1 → BrC1=C=CC=C[CH+]1.N#N

| R | barrier (kcal/mol) | reaction energy (kcal/mol) |
|---|---|---|
| H | 75.1 | 30.8 |
| fluoro | 77.3 | 44.4 |
| chloro | 76.2 | 37.6 |
| mercapto | 72.9 | 31.8 |
| bromo | 75.8 | 34.9 |